Loss of carbon monoxide, calculated (gas phase, no zero-point energy; products apart; closed-shell steps only)

reaction energy in kcal/mol
C=C(/N=C(/C)Cl)OC=O → C=C(O)/N=C(/C)Cl.[C-]#[O+]: 5.2 ± 0.6
C=C(/N=C(/C)Cl)OC=O → CC(=O)/N=C(/C)Cl.[C-]#[O+]: -12.3 ± 0.6
C=C1C=COCC1C=O → CC1=CCOC=C1.[C-]#[O+]: 0.9 ± 0.4
C1#[N+][CH-]CO1 → CC#N.[C-]#[O+]: -59.3 ± 0.4
O=CSC1CC1 → CCC=S.[C-]#[O+]: -3.2 ± 0.4
O=NC(=O)C1CO1 → O=CCN=O.[C-]#[O+]: -20.6 ± 2.1
O=C(Cl)C1(Br)CN1 → N=C(Br)CCl.[C-]#[O+]: -11.9 ± 0.5
CC(C)C(C)C(=O)C(N)=O → CC(C)C(C)C(N)=O.[C-]#[O+]: 4.0 ± 0.7
C/N=C(\C)CC(=O)Cl → C/N=C(\C)CCl.[C-]#[O+]: 11.7 ± 0.6